Easiest reactions found, calculated (gas phase, no zero-point energy; from a machine-learned potential)

B/C=C1\CC1C

| product | reaction energy (kcal/mol) | barrier (kcal/mol) | kind |
|---|---|---|---|
| BC1C/C1=C\C | -0.3 ± 0.4 | 37.2 ± 2.0 | [1,3] shift of a group |
| BCC(=C)C=C | -13.7 ± 0.4 | 50.1 ± 2.1 |  |

---

C=CN1NC1S

| product | reaction energy (kcal/mol) | barrier (kcal/mol) | kind |
|---|---|---|---|
| C/C=N\NC=S | -34.0 ± 0.4 | 24.9 ± 0.5 |  |
| C/C=N/NC=S | -34.8 ± 0.4 | 25.7 ± 0.4 |  |
| C=CNNC=S | -23.8 ± 0.4 | 31.0 ± 0.4 |  |
| C=CN(N)C=S | -27.9 ± 0.4 | 35.4 ± 0.4 |  |
| C/C=N\C(=N)S | -45.5 ± 0.4 | 35.5 ± 2.1 |  |
| N=C/N=C\CS | -37.3 ± 0.4 | 39.3 ± 2.1 |  |